Computed reactions, easiest found (gas phase, no zero-point energy; products apart; closed-shell steps only)

**FC1=C2NC2CS1**
- [NH-]C1=CC[S+]=C1F: barrier 15.0 ± 0.5 kcal/mol   ΔE = -18.5 ± 2.1 kcal/mol
- FC1=[C-][NH+]=CCS1: barrier 22.3 ± 0.5 kcal/mol   ΔE = -9.3 ± 0.5 kcal/mol

* * *

**CN(C)C(N)C=C=O**
- C#CO.CN(C)C=N: barrier 33.2 ± 0.6 kcal/mol   ΔE = +41.9 ± 0.6 kcal/mol
- C=NC.N/C=C/C=O: barrier 42.6 ± 0.6 kcal/mol   ΔE = +7.8 ± 0.6 kcal/mol
- C[NH+](C)C(N)C#C[O-]: barrier 47.9 ± 0.6 kcal/mol   ΔE = +31.7 ± 0.6 kcal/mol
- CNC.NC=C=C=O: barrier 48.8 ± 0.6 kcal/mol   ΔE = +21.7 ± 0.6 kcal/mol
- CNC.N=CC=C=O: barrier 54.1 ± 0.6 kcal/mol   ΔE = +14.8 ± 0.6 kcal/mol
- CN(C)C1CC(=O)N1: barrier 66.0 ± 0.6 kcal/mol   ΔE = -15.9 ± 0.6 kcal/mol
- CN(C)C1C=C(O)N1: barrier 69.2 ± 0.6 kcal/mol   ΔE = +16.7 ± 0.6 kcal/mol

* * *

**CC(N)(CO)CN([SiH3])P**
- C=C(CO)CN([SiH3])P.N: barrier 71.7 ± 0.6 kcal/mol   ΔE = +20.3 ± 0.6 kcal/mol
- CC([NH3+])([CH-]O)CN([SiH3])P: barrier 74.1 ± 0.6 kcal/mol   ΔE = +71.2 ± 0.6 kcal/mol
- C=O.CC(N)CN([SiH3])P: barrier 99.2 ± 0.6 kcal/mol   ΔE = +22.1 ± 0.6 kcal/mol
- CC(=N)CN([SiH3])P.CO: barrier 106.1 ± 0.6 kcal/mol   ΔE = +21.4 ± 0.6 kcal/mol

* * *

**OCC/C=C\C=[OH+]**
- OC/C=C/C=C\[OH2+]: barrier 38.3 ± 0.3 kcal/mol   ΔE = +29.4 ± 0.3 kcal/mol